Computed reactions, easiest found (gas phase, electronic energies; reactants and products apart; closed-shell steps only; machine-learned potential)

reaction, reaction energy, barrier (kJ/mol)
CC1(S)CCSC1=O >> C[C@@]12CCS[C@]1(O)S2  95 ± 2  147 ± 2
CC1(S)CCSC1=O >> CC1(CCS)SC1=O  116 ± 2  188 ± 2
CC1(S)CCSC1=O >> CC(=C=O)CCSS  125 ± 2  311 ± 9
CC1(S)CCSC1=O >> CC(S)(C=O)CC=S  137 ± 2  333 ± 2
CC1(S)CCSC1=O >> CCSC(=O)C(C)=S  75 ± 2  349 ± 2
N[C@@H]1C[C@@H]1C=C=O >> OC1=C[C@H]2C[C@H]2N1  -34 ± 2  172 ± 2
N[C@@H]1C[C@@H]1C=C=O >> NC1CC=CC1=O  -138 ± 2  187 ± 9
N[C@@H]1C[C@@H]1C=C=O >> N=CC/C=C/C=O  -55 ± 2  199 ± 2
N[C@@H]1C[C@@H]1C=C=O >> O=C1C[C@H]2C[C@H]2N1  -145 ± 2  220 ± 2
CC(O)(S)CO.Cn1nc(Br)c(=S)s1 >> CN1N=C(Br)[C@@](S)(S[C@](C)(O)CO)S1  11 ± 4  146 ± 4
CC(O)(S)CO.Cn1nc(Br)c(=S)s1 >> CN1N[C@@](Br)(OC[C@@](C)(O)S)C(=S)S1  35 ± 4  244 ± 4
CC(O)(S)CO.Cn1nc(Br)c(=S)s1 >> CN1N=C(Br)[C@@H](SS[C@@](C)(O)CO)S1  -42 ± 4  273 ± 4
C/N=C(/C)ON.COCN=C=N >> CNC(C)(ON)C(=N)/N=C/OC  -97 ± 4  211 ± 4
C/N=C(/C)ON.COCN=C=N >> C=NC(C)(ON)C(=N)NCOC  -73 ± 4  231 ± 4
O=C1SC12CC2 >> S=C1CC1.[C-]#[O+]  23 ± 2  111 ± 2
O=C1SC12CC2 >> S=C1OC12CC2  87 ± 2  165 ± 2
O=C1SC12CC2 >> O=C=C1CCS1  -17 ± 2  207 ± 2
CC1=C(C(C)(C)N)CCN1 >> CC1=[NH+][CH-]CC1C(C)(C)N  135 ± 3  255 ± 3
CC1=C(C(C)(C)N)CCN1 >> CC(C)=N.CC1=CCCN1  65 ± 3  309 ± 9
CC1=C(C(C)(C)N)CCN1 >> C=[NH+][C-](C)C(=C)C(C)(C)N  147 ± 3  317 ± 9
C=CSNNC >> CC=S.CN=N  27 ± 2  117 ± 2
S=C1OC[C@@H]2P[C@]12Cl >> PC1=C(Cl)C(=S)OC1  -21 ± 2  173 ± 9
S=C1OC[C@@H]2P[C@]12Cl >> P=C1C(=S)OCC1Cl  -4 ± 2  206 ± 9
S=C1OC[C@@H]2P[C@]12Cl >> S=C1OCC=C1PCl  -106 ± 2  215 ± 9
S=C1OC[C@@H]2P[C@]12Cl >> S=C1OCC=C(Cl)P1  6 ± 2  257 ± 9
S=C1OC[C@@H]2P[C@]12Cl >> PC1(Cl)C=COC1=S  11 ± 2  270 ± 2
S=C1OC[C@@H]2P[C@]12Cl >> S=C=C(Cl)C1COP1  80 ± 2  280 ± 2
S=C1OC[C@@H]2P[C@]12Cl >> Cl.S=C1OCC2P=C12  155 ± 2  298 ± 2
S=C1OC[C@@H]2P[C@]12Cl >> S[C@]12OC[C@@H]3P1[C@@]32Cl  57 ± 2  310 ± 2
C=C(C)[C@@H]1C[C@H](C)CO1 >> CC(C)=CCC(C)C=O  -8 ± 2  224 ± 2
C=C=C1N=NCC1(O)S >> CC#C/N=N\CC(O)=S  55 ± 3  145 ± 3
C=C=C1N=NCC1(O)S >> C=C=C1N=NCC1=S.O  30 ± 3  169 ± 3
C=C=C1N=NCC1(O)S >> CC#C/N=N\CC(=O)S  44 ± 3  185 ± 3
C=C=C1N=NCC1(O)S >> C=C=C1N=NCC1=O.S  36 ± 3  195 ± 3
C=C=C1N=NCC1(O)S >> C=C=C1N=[NH+]CC1(O)[S-]  111 ± 9  226 ± 9
C=C=C1N=NCC1(O)S >> C=CC1=NN=CC1(O)S  -72 ± 3  312 ± 3
C=NC(=N)Cl.N#COC(N)F >> NC(F)OC1=NCN=C(Cl)N1  -203 ± 3  144 ± 3
C=NC(=N)Cl.N#COC(N)F >> C=N/C(Cl)=N/C(=N)OC(N)F  -105 ± 3  182 ± 3
COC(=N)CCC(O)S >> CO[C@@]1(N)CC[C@H](O)S1  -14 ± 3  137 ± 3
COC(=N)CCC(O)S >> COC(=N)CCC=S.O  61 ± 3  175 ± 3
COC(=N)CCC(O)S >> CO[C@@]1(N)CC[C@@H](S)O1  -7 ± 3  189 ± 3
COC(=N)CCC(O)S >> COC(=N)CCC=O.S  53 ± 3  213 ± 3
COC(=N)CCC(O)S >> CO.N=C1CCC(S)O1  58 ± 3  259 ± 3
COC(=N)CCC(O)S >> COC(=N)C/C=C/S.O  67 ± 3  314 ± 3
COC(=N)CCC(O)S >> CCC(=N)OC.OC=S  46 ± 3  321 ± 3
COC(=N)CCC(O)S >> CCC(=N)OC.O=CS  42 ± 3  381 ± 3